Calculated reaction energies (gas phase, electronic energies; products apart; closed-shell steps only; machine-learned potential, ±3 kJ/mol)

Reactant: CCC[C@@H](CC)[C@H](C)SN
Product: CC[C@H](C[C@H](C)N)[C@H](C)S
Reaction energy: -18 kJ/mol

Reactant: CCC[C@@H](CC)[C@H](C)SN
Product: C/C=C/CCC.CCSN
Reaction energy: 89 kJ/mol

Reactant: CC1=CC(=C=S)O1
Product: CC(=O)C=C=C=S
Reaction energy: -101 kJ/mol

Reactant: CC1=CC(=C=S)O1
Product: C=C1C=C(C=S)O1
Reaction energy: -37 kJ/mol